Computed barriers and reaction energies (electronic energies, gas phase; relative to separate molecules; closed-shell steps only)

CO/[CH:3]=C\C=[CH2:2].OB(O)[CH2:1]Cl → CO[CH2:3]/C=C\[CH2:2][CH:1](Cl)B(O)O (addition): broken C1–H4; formed C1–C2, H4–C3; Ea = 232 ± 9 kJ/mol, ΔE -67 ± 3 kJ/mol

COC(C=[CH2:4])=[CH2:3].C[C:1](CCl)=[O:2] → COC1=C[CH2:4][C:1](C)(CCl)[O:2][CH2:3]1 ([4+2] cycloaddition): formed C1–C4, O2–C3; Ea = 137 ± 3 kJ/mol, ΔE -95 ± 3 kJ/mol

C=C[C:4](OC)=[CH2:3].CC([CH2:1]Cl)=[O:2] → C=C[C:4](OC)([O:2]/C(C)=[CH:1]/Cl)[CH3:3] (addition): broken C1–H5; formed O2–C4, H5–C3; Ea = 147 ± 3 kJ/mol, ΔE -14 ± 3 kJ/mol

C=C(OC)[CH:3]=[CH2:4].ClCC([CH3:1])=[O:2] → C=C(OC)[CH2:3][CH2:4][O:2]C(CCl)=[CH2:1] (addition): broken C1–H5; formed O2–C4, H5–C3; Ea = 175 ± 3 kJ/mol, ΔE -16 ± 3 kJ/mol

C=C[C:3](OC)=[CH2:2].CC(=O)[CH2:1]Cl → C=C[C@:3](OC)([C@@H:1](Cl)C(C)=O)[CH3:2] (addition): broken C1–H4; formed C1–C3, H4–C2; Ea = 190 ± 9 kJ/mol, ΔE -61 ± 3 kJ/mol

CC(=O)[CH2:1]Cl.COC(C=[CH2:3])=[CH2:2] → CO/C(=C/[CH3:3])[CH2:2][CH:1](Cl)C(C)=O (addition): broken C1–H4; formed C1–C2, H4–C3; Ea = 199 ± 9 kJ/mol, ΔE -101 ± 3 kJ/mol

COC(C=[CH2:3])=[CH2:2].O=C(CCl)[CH3:1] → CO/C(=C/[CH2:3][CH2:1]C(=O)CCl)[CH3:2] (addition): broken C1–H4; formed C1–C3, H4–C2; Ea = 204 ± 3 kJ/mol, ΔE -83 ± 3 kJ/mol

CC[CH2:1][Cl:2].COC(C=[CH2:4])=[CH2:3] → CC[CH2:1][CH2:4]/C=C(\OC)[CH2:3][Cl:2] (two become one): broken C1–Cl2; formed C1–C4, Cl2–C3; Ea = 223 ± 3 kJ/mol, ΔE -68 ± 3 kJ/mol

C=C[C:3](OC)=[CH2:2].C[CH2:1]CCl → C=C[C@:3](OC)([C@@H:1](C)CCl)[CH3:2] (addition): broken C1–H4; formed C1–C3, H4–C2; Ea = 234 ± 9 kJ/mol, ΔE -65 ± 3 kJ/mol

C=C[C:3](OC)=[CH2:2].CC[CH2:1]Cl → C=C[C@:3](OC)([C@@H:1](Cl)CC)[CH3:2] (addition): broken C1–H4; formed C1–C3, H4–C2; Ea = 345 ± 9 kJ/mol, ΔE -72 ± 3 kJ/mol

C=C(OC)[CH:2]=[CH2:3].CC[CH2:1]Cl → C=C(OC)[C@@H:2]([C@@H:1](Cl)CC)[CH3:3] (addition): broken C1–H4; formed C1–C2, H4–C3; Ea = 377 ± 3 kJ/mol, ΔE -103 ± 3 kJ/mol

C=C[C:4](OC)=[CH2:3].Cl[CH2:1][Cl:2] → C=C[C:4](OC)([Cl:2])[CH2:3][CH2:1]Cl (two become one): broken C1–Cl2; formed C1–C3, Cl2–C4; Ea = 199 ± 3 kJ/mol, ΔE -96 ± 3 kJ/mol

COC(C=[CH2:3])=[CH2:2].Cl[CH2:1]Cl → CO/C(=C/[CH2:3][CH:1](Cl)Cl)[CH3:2] (addition): broken C1–H4; formed C1–C3, H4–C2; Ea = 209 ± 3 kJ/mol, ΔE -109 ± 3 kJ/mol

C=C(OC)[CH:3]=[CH2:4].Cl[CH2:1][Cl:2] → C=C(OC)[CH:3]([Cl:2])[CH2:4][CH2:1]Cl (two become one): broken C1–Cl2; formed C1–C4, Cl2–C3; Ea = 277 ± 3 kJ/mol, ΔE -117 ± 3 kJ/mol

C=C(OC)[CH:2]=[CH2:3].Cl[CH2:1]Cl → C=C(OC)[CH2:2][CH2:3][CH:1](Cl)Cl (addition): broken C1–H4; formed C1–C3, H4–C2; Ea = 331 ± 3 kJ/mol, ΔE -108 ± 3 kJ/mol

C=C[C:4](OC)=[CH2:3].ClCS([CH3:1])=[O:2] → C=C[C:4](OC)([O:2][S+](CCl)[CH2-:1])[CH3:3] (addition): broken C1–H5; formed O2–C4, H5–C3; Ea = 219 ± 3 kJ/mol, ΔE 67 ± 3 kJ/mol

C=C(OC)[CH:3]=[CH2:4].CS([CH2:1]Cl)=[O:2] → C=C(OC)[CH2:3][CH2:4][O:2][S+](C)[CH-:1]Cl (addition): broken C1–H5; formed O2–C4, H5–C3; Ea = 257 ± 3 kJ/mol, ΔE 47 ± 3 kJ/mol

C=C(OC)[CH:2]=[CH2:3].O=S(CCl)[CH3:1] → C=C(OC)[CH2:2][CH2:3][CH2:1]S(=O)CCl (addition): broken C1–H4; formed C1–C3, H4–C2; Ea = 361 ± 3 kJ/mol, ΔE -92 ± 3 kJ/mol

COC(C=[CH2:3])=[CH2:2].O[CH2:1]Cl → CO/C(=C/[CH2:3][CH:1](O)Cl)[CH3:2] (addition): broken C1–H4; formed C1–C3, H4–C2; Ea = 235 ± 3 kJ/mol, ΔE -98 ± 3 kJ/mol

COC(C=[CH2:3])=[CH2:2].ClC[OH:1] → CO/C(=C/[CH3:3])[CH2:2][O:1]CCl (addition): broken O1–H4; formed O1–C2, H4–C3; Ea = 240 ± 3 kJ/mol, ΔE -48 ± 3 kJ/mol

C=C[C:3](OC)=[CH2:2].ClC[OH:1] → C=C[CH:3](OC)[CH2:2][O:1]CCl (addition): broken O1–H4; formed O1–C2, H4–C3; Ea = 287 ± 3 kJ/mol, ΔE -29 ± 3 kJ/mol